Lowest calculated barriers found (gas phase, electronic energies; relative to the pair in contact; products in contact; ±3 kJ/mol)

From C#CCCOP(=O)(O)O.[F-]

| product | reaction energy (kJ/mol) | barrier (kJ/mol) |
|---|---|---|
| C=C(F)CCOP(=O)([O-])O | -182 | 53 |


From COP(=O)(O)O.[F-]

| product | reaction energy (kJ/mol) | barrier (kJ/mol) |
|---|---|---|
| CF.O=P([O-])(O)O | -134 | 15 |


From CSCOP(=O)(O)O.O=P([O-])(O)O

| product | reaction energy (kJ/mol) | barrier (kJ/mol) |
|---|---|---|
| CS.O=P([O-])(O)OCOP(=O)(O)O | 54 | 196 |


From COP(=O)(O)O.O=[N+]=O

| product | reaction energy (kJ/mol) | barrier (kJ/mol) |
|---|---|---|
| CO[P+](O)(O)OON=O | 126 | 144 |
| CO[N+](=O)OP(=O)(O)O | 93 | 296 |


From CC#[O+].COP(=O)(O)O

| product | reaction energy (kJ/mol) | barrier (kJ/mol) |
|---|---|---|
| C/[O+]=C(/C)OP(=O)(O)O | -65 | 152 |
| COP(=O)(O)OC(C)=[OH+] | -40 | 158 |